Calculated reactions, lowest barriers found (gas phase, no zero-point energy; products apart; machine-learned potential)

CNC1=NOC1=N
1. CNC#N.N=C=O; reaction energy -47.3 ± 0.5 kcal/mol, activation energy 30.7 ± 2.1 kcal/mol  (retro-[2+2] cycloaddition)
2. CNC(=C=N)N=O; reaction energy +23.4 ± 0.5 kcal/mol, activation energy 38.2 ± 0.5 kcal/mol  (ring opening)
3. CN=C=N.N=C=O; reaction energy -43.6 ± 0.5 kcal/mol, activation energy 72.1 ± 0.5 kcal/mol  (loss of isocyanic acid)

* * *

CCOC1=C[NH+]1[BH2-]C(Cl)SCO
1. CC[O+]=C=CN[BH2-]C(Cl)SCO; reaction energy -10.4 ± 0.8 kcal/mol, activation energy 21.8 ± 0.8 kcal/mol  (ring opening)